Easiest reactions found, calculated (electronic energies, gas phase; products apart; closed-shell steps only; from a machine-learned potential)

Reactions of NCCO[SiH2]O
- [NH3+]C[CH-]O[SiH2]O: ΔE 67 ± 1 kcal/mol, activation energy 73 ± 1 kcal/mol  ([1,3] hydrogen shift)
- C=CN.O[SiH2]O: ΔE 12 ± 1 kcal/mol, activation energy 75 ± 1 kcal/mol
- NCC=O.O[SiH3]: ΔE 53 ± 1 kcal/mol, activation energy 77 ± 1 kcal/mol
- C=N.CO[SiH2]O: ΔE 28 ± 1 kcal/mol, activation energy 86 ± 2 kcal/mol
- CCN.O=[SiH]O: ΔE 23 ± 1 kcal/mol, activation energy 88 ± 1 kcal/mol
- NCC[SiH](O)O: ΔE -16 ± 1 kcal/mol, activation energy 114 ± 2 kcal/mol